Calculated reactions, lowest barriers found (gas phase, electronic energies; products apart; ±0.8 kcal/mol)

product, reaction energy, barrier (kcal/mol)

CCO[C@@](CC)(N=N)[C@@H](F)Cl
CC/C(=N/N)C(F)Cl.CC=O	-1	45